Calculated relative energies of isomers, kcal/mol (gas phase, electronic energies; best shapes found; ±0.5 kcal/mol)

isomer,energy
CC(C)=CCOC=O,0
C=C(C)CCOC=O,0
CC1=CCOC(O)C1,2
C/C(=C/CO)CC=O,13
CC(=C/CO)/C=C/O,18

---

isomer,energy
CC1C=CCSC(=O)C1,0
C=C[C@@H]1OC(=S)C[C@H]1C,9
C=CC(=O)C(C)CC=S,20
C=C[C@@H]1OC(S)=C[C@H]1C,23
C=C=CC(C)CC(O)=S,29
C=CCC(=S)O/C=C/C,29
C=CC(C=C)OC(=C)S,45

---

isomer,energy
NN=C=C=C(Br)C#CCO,0
NN=C=C=C(Br)/C=C1\CO1,0
NN1C#CC(Br)=C=C1CO,25

---

isomer,energy
CCC/C(CC)=C(\N)NC,0
CCC/C(CC)=C(\[NH-])[NH2+]C,39
CCC/C(CC)=C(\[NH3+])[N-]C,47

---

isomer,energy
CC1C(=O)CCC1(C)C,0
C=C1C(O)CCC1(C)C,17
CC1(C)CC[C@@H]2O[C@@]21C,21
C=C(C=O)C(C)(C)CC,22
C=CC(C)(C)CCC=O,26

---

isomer,energy
C=C=NCCOC,0
C#CC(N)COC,8
C=C1NC1COC,14
COC[C@@H]1[C@H]2CN12,20